CC(=O)/C=C/C(C)C with 6 partners: lowest computed barriers found (gas phase, electronic energies; relative to separate molecules; closed-shell steps only; machine-learned potential)

diazomethane: CC(=O)[C@@H]1N=NC[C@H]1C(C)C, barrier 12.5 ± 0.8 kcal/mol, ΔE -34.5 ± 0.8 kcal/mol
ammonia: C/C(O)=C/C(N)C(C)C, barrier 19.4 ± 0.6 kcal/mol, ΔE -7.1 ± 0.6 kcal/mol
water: CC(=O)CC(O)C(C)C, barrier 52.2 ± 0.4 kcal/mol, ΔE -13.3 ± 0.4 kcal/mol
hydroxylamine: CC(=O)CC(ON)C(C)C, barrier 40.3 ± 0.7 kcal/mol, ΔE -15.3 ± 0.7 kcal/mol
silane: C/C(O)=C/C([SiH3])C(C)C, barrier 37.5 ± 0.7 kcal/mol, ΔE -16.2 ± 0.6 kcal/mol
vinyl alcohol: CC(C)/C=C/C(C)(O)CC=O, barrier 18.3 ± 0.4 kcal/mol, ΔE -17.2 ± 0.4 kcal/mol